Lowest calculated barriers found (gas phase, electronic energies; ±0.7 kcal/mol)

C=C(Cl)/C=C(\CC)OOCl
→ C/C=C(/C=C(\C)Cl)OOCl: barrier 37.3 kcal/mol, ΔE -1.4 kcal/mol
→ C/C=C(\C=C(/C)Cl)OOCl: barrier 38.1 kcal/mol, ΔE -1.9 kcal/mol
→ C[C@H]1CC(Cl)=C[C@H]1OOCl: barrier 72.9 kcal/mol, ΔE -16.8 kcal/mol